Loss of hydrogen: 12 computed examples (electronic energies, gas phase; products apart, ions in contact; closed-shell steps only)

reaction energy, barrier in kcal/mol
C=C(BC)/C([SiH3])=N\C>>C=C1B(C)CN=C1[SiH3].[H][H]  5.5 ± 0.6  28.1 ± 0.6
BN=C(CC)CCC>>CCCC1=NBCC1.[H][H]  23.3 ± 0.6  48.5 ± 0.6
CC1C=CCO1>>Cc1ccco1.[H][H]  12.2 ± 0.2  53.7 ± 0.3
CC(O)/C(=C/F)OP>>CC1OPO/C1=C\F.[H][H]  0.3 ± 0.6  61.1 ± 0.6
CN/C=C(/C)CS>>C/N=C/C(C)=C/S.[H][H]  28.7 ± 0.5  62.5 ± 0.5
CCS/C(N)=C(/C)Br>>C=C(Br)C(=N)SCC.[H][H]  28.9 ± 0.6  65.1 ± 0.6
CC(C)(C)C[OH+]CO>>CC(C)(C)COC=[OH+].[H][H]  11.1 ± 0.3  71.0 ± 0.3
C[SiH2]C#CCCl>>C[SiH]=C=C=CCl.[H][H]  59.8 ± 0.4  74.5 ± 0.5
CC1=NCCC1C[SiH3]>>CC1=N[C@H]2C[C@@H]1C[SiH2]2.[H][H]  18.4 ± 0.6  83.3 ± 0.6
CON[SiH2]C>>CO/N=[SiH]/C.[H][H]  53.6 ± 0.3  83.7 ± 0.4
CC1=NCNS1>>C=C1N=CNS1.[H][H]  34.6 ± 0.4  93.8 ± 0.5
CCP(C)N/C=C(\C)N>>CCP(C)/N=C/C(C)=N.[H][H]  26.5 ± 0.6  95.4 ± 0.7